Calculated relative energies of isomers, kJ/mol (electronic energies, gas phase; best shapes found; ±2 kJ/mol)

CC(C)=C/N=C/F < CC1(C)C=NC1F < CC(C)(F)C1C=N1
0, 49, 100